Calculated reaction energies (electronic energies, gas phase; products apart; closed-shell steps only; from a machine-learned potential, ±0.03 eV)

**C[Si](C)(C)C(O)CS(C)(=O)=O**
- C=S(C)(=O)O.C[Si](C)(C)C=O: ΔE = 2.93 eV
- C[Si](C)(C)/C=C/S(C)(=O)=O.O: ΔE = 0.53 eV  (loss of water)
- C.C=[Si](C)C(O)CS(C)(=O)=O: ΔE = 2.35 eV  (loss of methane)


**C[Si](C)(C)C(O)C[SiH3]**
- C=C[Si](C)(C)C.O[SiH3]: ΔE = -0.52 eV
- C[Si](C)(C)/C=C/[SiH3].O: ΔE = 0.32 eV  (loss of water)
- C.C[Si]1(C)OC1C[SiH3]: ΔE = 0.51 eV  (loss of methane)
- C[SiH2]CC(O)[SiH](C)C: ΔE = 0.02 eV
- C[SiH3].C[Si](C)(C)C=O: ΔE = 0.64 eV
- C[Si](C)(C)C(=O)C[SiH3].[H][H]: ΔE = 0.89 eV  (loss of hydrogen)
- CC(O)[Si](C)(C)C[SiH3]: ΔE = -0.13 eV


**C[Si](C)(C)C(O)CC#N**
- C=C=N.C[Si](C)(C)C=O: ΔE = 1.99 eV
- C[Si](C)(C)/C=C\C#N.O: ΔE = 0.37 eV  (loss of water)
- C[Si](C)(C)/C=C/C#N.O: ΔE = 0.36 eV  (loss of water)
- C[Si](C)(C)C1C[C]NO1: ΔE = 2.89 eV
- C[Si](C)(C)C1CC(=N)O1: ΔE = 0.56 eV
- C[Si](C)(C)C(O)C=C=N: ΔE = 1.23 eV
- CC#N.C[Si](C)(C)C=O: ΔE = 0.78 eV
- C[Si](C)(C)C(C#N)CO: ΔE = -0.20 eV


**C[Si](C)(C)C(O)COc1ccccc1**
- C[Si](C)(C)[C@H]1CO[C@H]2C=CC=C[C@@H]2O1: ΔE = 1.23 eV
- C[Si](C)(C)C(O)COC1=CC=C=CC1: ΔE = 3.31 eV


**CN(C)CC(O)[Si](C)(C)C**
- CN(C)/C=C\[Si](C)(C)C.O: ΔE = 0.33 eV  (loss of water)
- [CH2-][NH+](C)CC(O)[Si](C)(C)C: ΔE = 2.29 eV  ([1,2] hydrogen shift)
- C=[Si](C)C.CN(C)CCO: ΔE = 2.19 eV


**C[Si](C)(C)C(O)Cc1ccncc1**
- C[Si](C)(C)[C@H]1C[C@@]2(C=CN=CC2)O1: ΔE = 1.72 eV
- C[Si](C)(C)C=O.Cc1ccncc1: ΔE = 0.82 eV